Calculated reactions and barriers (electronic energies, gas phase; relative to the pair in contact; products in contact; from a machine-learned potential, ±1.7 kJ/mol)

C=C[CH:1]=[O:2].O=P([O-])(O)[OH:3]>>C=C[CH:1]([OH:2])[O:3]P(=O)([O-])O
broken O3–H4; formed C1–O3, O2–H4
barrier 163 kJ/mol; ΔE -34 kJ/mol

C=C[CH:1]=O.O=[P:2](O)(O)[O-:3]>>C=C[C:1](=O)[P:2]([O-])(O)(O)[OH:3]
broken C1–H4; formed C1–P2, H4–O3
barrier 247 kJ/mol; ΔE 134 kJ/mol

---

O=CC=[CH2:1].[F-:2]>>[O-]/C=C/[CH2:1][F:2]
formed C1–F2
barrier 30 kJ/mol; ΔE -8 kJ/mol

C=C[CH:1]=O.[F-:2]>>C=C[CH:1]([O-])[F:2]
formed C1–F2
barrier 34 kJ/mol; ΔE 12 kJ/mol

O=CC=[CH2:1].[F-:2]>>[O-]/C=C\[CH2:1][F:2]
formed C1–F2
barrier 53 kJ/mol; ΔE -3 kJ/mol

O=[CH:3][CH:2]=[CH2:1].[F-]>>[CH:1]#[CH:2].[F-].[H:4][H:5].[O+]#[C-:3]
broken C1–H4, C2–C3, C3–H5; formed H4–H5
barrier 339 kJ/mol; ΔE 188 kJ/mol

O=[CH:3][CH:1]=[CH2:2].[F-:4]>>O=[CH-:3].[CH:1]#[CH:2].[FH:4]
broken C1–C3, C2–H5; formed H5–F4
barrier 349 kJ/mol; ΔE 317 kJ/mol

---

O=C/C=[CH:1]/C(F)(F)F.[F-:2]>>[O-]/C=C/[CH:1](C(F)(F)F)[F:2]
formed C1–F2
barrier 48 kJ/mol; ΔE -14 kJ/mol